Calculated reaction path (electronic energies, gas phase; ±0.6 kcal/mol)

CCC(=O)C(Br)N(C)C → C=NC.CC/C(O)=C\Br

21
reactant, positions in Å
C -2.02 -1.96 -1.05
C -1.39 -0.89 -0.17
C 0.12 -0.92 -0.31
O 0.76 -1.89 0.03
C 0.91 0.29 -0.81
Br 0.01 1.07 -2.37
N 1.18 1.29 0.18
C 0.03 1.80 0.90
C 2.26 0.88 1.08
H -3.10 -1.99 -0.91
H -1.61 -2.94 -0.81
H -1.82 -1.76 -2.10
H -1.61 -1.09 0.88
H -1.78 0.09 -0.42
H 1.85 -0.09 -1.19
H 0.35 2.68 1.47
H -0.40 1.08 1.60
H -0.73 2.11 0.20
H 3.13 0.59 0.49
H 1.98 0.05 1.73
H 2.52 1.73 1.70

21
transition state, 59 kcal/mol above the reactant
C -1.90 -2.02 -0.93
C -1.33 -0.77 -0.25
C 0.15 -0.69 -0.43
O 0.91 -1.42 0.40
C 0.88 0.32 -1.08
Br 0.02 1.37 -2.40
N 1.28 1.37 0.27
C 0.07 1.89 0.92
C 2.15 0.81 1.11
H -2.97 -2.09 -0.75
H -1.42 -2.92 -0.55
H -1.74 -1.97 -2.00
H -1.54 -0.80 0.82
H -1.80 0.12 -0.67
H 1.89 0.08 -1.39
H 0.34 2.85 1.36
H -0.30 1.23 1.70
H -0.70 2.05 0.17
H 3.14 0.58 0.73
H 1.54 -0.77 0.91
H 2.00 0.90 2.17

21
product, 15 kcal/mol relative to the reactant
C -1.06 -2.53 -2.01
C -1.80 -1.37 -1.34
C -0.85 -0.38 -0.76
O -0.33 -0.80 0.42
C -0.48 0.78 -1.32
Br -1.14 1.39 -2.97
N 1.37 1.02 1.73
C 1.10 2.43 1.94
C 2.33 0.49 2.37
H -1.77 -3.29 -2.36
H -0.38 -3.01 -1.30
H -0.49 -2.18 -2.86
H -2.42 -1.75 -0.52
H -2.45 -0.88 -2.06
H 0.24 1.44 -0.87
H 1.21 2.96 0.99
H 1.77 2.88 2.68
H 0.07 2.54 2.27
H 2.54 -0.56 2.23
H 0.27 -0.12 0.79
H 2.94 1.06 3.08

Changing bonds at start, saddle and product (Å; atoms numbered as listed): C5-N7 1.43, 1.75, 3.57; C9-H20 1.10, 1.71, 2.67; O4-H20 2.85, 1.04, 0.98


BCN(C)OC → B/C=N/C.CO (loss of methanol)

16
reactant, positions in Å
B 0.72 1.14 1.78
C 0.83 1.04 0.23
N 0.33 -0.20 -0.34
C 0.35 -0.16 -1.80
O -1.06 -0.23 0.03
C -1.38 -1.54 0.46
H 0.38 0.22 2.44
H 1.03 2.17 2.30
H 1.89 1.14 -0.04
H 0.33 1.92 -0.23
H 1.38 -0.09 -2.13
H -0.21 0.69 -2.19
H -0.08 -1.08 -2.19
H -1.20 -2.27 -0.33
H -0.79 -1.81 1.34
H -2.43 -1.52 0.71

16
transition state, 44 kcal/mol above the reactant
B 1.12 0.90 1.68
C 0.89 0.86 0.22
N 0.50 -0.36 -0.42
C 0.71 -0.37 -1.85
O -1.14 -0.05 -0.30
C -1.70 -1.02 0.58
H 0.98 -0.08 2.35
H 1.39 1.95 2.20
H 1.09 1.68 -0.48
H -0.57 0.84 0.32
H 1.78 -0.54 -2.00
H 0.43 0.58 -2.32
H 0.16 -1.19 -2.31
H -1.67 -1.99 0.09
H -1.14 -1.05 1.51
H -2.74 -0.73 0.76

16
product, -23 kcal/mol relative to the reactant
B 0.58 1.38 1.70
C 1.11 1.34 0.23
N 0.57 0.53 -0.60
C 1.06 0.51 -1.97
O -1.87 -1.04 -0.21
C -1.65 -2.05 0.75
H -0.27 0.63 2.01
H 1.04 2.16 2.47
H 1.93 1.99 -0.12
H -1.05 -0.51 -0.28
H 1.40 -0.49 -2.20
H 1.86 1.23 -2.14
H 0.22 0.73 -2.63
H -2.52 -2.71 0.73
H -0.76 -2.64 0.53
H -1.56 -1.64 1.76

Changing bonds at start, saddle and product (Å; atoms numbered as listed): C2-H10 1.10, 1.46, 2.89; N3-O5 1.44, 1.67, 2.92; O5-H10 2.57, 1.22, 0.97


C=C1O[C@H](C)N[C@@H]1C → C=C(O)C(C)/N=C/C

19
reactant, positions in Å
C -0.94 -2.22 0.57
C -0.63 -0.94 0.37
O -1.41 -0.10 -0.37
C -0.77 1.21 -0.36
C -0.99 1.87 -1.69
N 0.61 0.99 -0.04
C 0.57 -0.16 0.87
C 1.87 -0.93 0.89
H -1.84 -2.64 0.15
H -0.28 -2.85 1.15
H -1.23 1.78 0.45
H -0.55 2.87 -1.69
H -2.06 1.97 -1.89
H -0.54 1.28 -2.48
H 1.09 0.70 -0.89
H 0.35 0.22 1.87
H 2.10 -1.33 -0.10
H 1.81 -1.78 1.58
H 2.69 -0.29 1.21

19
transition state, 46 kcal/mol above the reactant
C -1.18 -2.35 0.95
C -0.80 -1.35 0.10
O -1.23 -1.00 -1.05
C -0.37 1.67 -0.24
C -0.61 2.60 -1.36
N 0.40 0.66 -0.32
C 0.39 -0.47 0.62
C 1.73 -1.18 0.56
H -1.94 -3.05 0.65
H -0.71 -2.45 1.91
H -0.88 1.81 0.71
H -0.45 3.63 -1.05
H -1.65 2.50 -1.65
H 0.02 2.37 -2.21
H 0.76 0.43 -1.24
H 0.20 -0.06 1.61
H 1.88 -1.59 -0.44
H 1.71 -2.01 1.25
H 2.56 -0.52 0.82

19
product, 7 kcal/mol relative to the reactant
C -1.32 -2.48 0.69
C -0.63 -1.65 -0.09
O -0.59 -1.81 -1.44
C -0.21 1.74 -0.00
C -0.40 2.95 -0.85
N 0.07 0.60 -0.50
C 0.23 -0.52 0.42
C 1.70 -0.92 0.45
H -1.88 -3.29 0.27
H -1.30 -2.34 1.76
H -0.32 1.86 1.08
H 0.29 3.74 -0.54
H -1.41 3.34 -0.72
H -0.23 2.71 -1.89
H -0.29 -0.96 -1.80
H -0.10 -0.26 1.44
H 2.03 -1.21 -0.55
H 1.85 -1.76 1.12
H 2.31 -0.08 0.78

Changing bonds at start, saddle and product (Å; atoms numbered as listed): O3-C4 1.45, 2.92, 3.85; N6-H15 1.02, 1.01, 2.07; O3-H15 2.67, 2.46, 0.97